Calculated reactions and barriers (gas phase, no zero-point energy; reactants and products apart; closed-shell steps only; machine-learned potential)

C=C(SN)C(C)(C)C([CH3:1])=[S:2] → C=C(SN)C(C)(C)C(=[CH2:1])[SH:2] ([1,3] hydrogen shift): broken C1-H3; formed S2-H3; ΔE +19 ± 3 kJ/mol   barrier 250 ± 3 kJ/mol

C=C(SN)C(C)([CH3:1])[C:2](C)=[S:3] → C=C(SN)[C@@]1(C)[CH2:1][C@:2]1(C)[SH:3] (rearrangement): broken C1-H4; formed C1-C2, S3-H4; ΔE +34 ± 3 kJ/mol   barrier 278 ± 3 kJ/mol

CC(C)(C([CH3:3])=[S:4])[C:2](SN)=[CH2:1] → CC1(C)C(=[CH2:3])[S:4][CH2:1][CH:2]1SN (rearrangement): broken C3-H5; formed C1-S4, C2-H5; ΔE -68 ± 3 kJ/mol   barrier 284 ± 9 kJ/mol

C[C:2](C)(C(SN)=[CH2:1])[C:3](=S)[CH3:4] → C[C:2](C)=C(SN)[CH3:1].S=[C:3]=[CH2:4] (fragmentation): broken C2-C3, C4-H5; formed C1-H5; ΔE +112 ± 3 kJ/mol   barrier 288 ± 3 kJ/mol

CC(=S)C(C)(C)C(S[NH2:2])=[CH2:1] → CC(=S)C(C)(C)C(=S=[NH:2])[CH3:1] ([1,4] hydrogen shift): broken N2-H3; formed C1-H3; ΔE +67 ± 3 kJ/mol   barrier 323 ± 3 kJ/mol

---

C#CS/[CH:3]=C/[CH3:4].FC12C[N:1]1[NH:2]2 → C#CS[C@@H:3](C=[CH2:4])[NH:2][C@@]1(F)C[NH:1]1 (two become one): broken N1-N2, C4-H5; formed N1-H5, N2-C3; ΔE -246 ± 3 kJ/mol   barrier 145 ± 9 kJ/mol

---

NC(=O)[C:1]1=CC=N[CH2:2]1 → NC(=O)[CH:1]1C=CN=[CH:2]1 ([1,5] hydrogen shift): broken C2-H3; formed C1-H3; ΔE +17 ± 2 kJ/mol   barrier 130 ± 2 kJ/mol

NC(=O)C1=CC=[N:1][CH2:2]1 → NC(=O)c1cc[nH:1][cH:2]1 ([1,5] hydrogen shift): broken C2-H3; formed N1-H3; ΔE -71 ± 2 kJ/mol   barrier 143 ± 2 kJ/mol

C1=NCC(C([NH2:1])=[O:2])=C1 → C1=NCC(C(=[NH:1])[OH:2])=C1 ([1,3] hydrogen shift): broken N1-H3; formed O2-H3; ΔE +43 ± 2 kJ/mol   barrier 190 ± 2 kJ/mol

---

C/C(=C/[C:1]1(C)[CH2:2][O:3]1)CO → C/C(=C/[CH:1](C)[CH:2]=[O:3])CO (rearrangement): broken C1-O3, C2-H4; formed C1-H4; ΔE -77 ± 2 kJ/mol   barrier 220 ± 8 kJ/mol

C/[C:1](=C/[C:2]1(C)[CH2:3][O:4]1)CO → C[CH:1](/C=[C:2](/C)[CH:3]=[O:4])CO (rearrangement): broken C2-O4, C3-H5; formed C1-H5; ΔE -84 ± 2 kJ/mol   barrier 229 ± 2 kJ/mol

---

CC(=N)/[CH:3]=[CH:2]/[BH:1]C → CC(=N)[CH:3]1[B:1](C)[CH2:2]1 (rearrangement): broken B1-H4; formed B1-C3, C2-H4; ΔE +44 ± 2 kJ/mol   barrier 205 ± 2 kJ/mol

CB/[CH:1]=C/C(C)=[NH:2] → CB[CH:1]1C=C(C)[NH:2]1 (ring closure (ring of 4)): formed C1-N2; ΔE +82 ± 2 kJ/mol   barrier 237 ± 2 kJ/mol

CB/C=[CH:1]/C(C)=[NH:2] → CBC=[C:1]=C(C)[NH2:2] ([1,3] hydrogen shift): broken C1-H3; formed N2-H3; ΔE +69 ± 2 kJ/mol   barrier 289 ± 2 kJ/mol

CC(/C=[CH:2]/B[CH3:1])=[NH:3] → C/C(=C/[CH:2]1B[CH2:1]1)[NH2:3] (rearrangement): broken C1-H4; formed C1-C2, N3-H4; ΔE +123 ± 2 kJ/mol   barrier 341 ± 2 kJ/mol

---

CC1=NS[N:1]([OH:2])[CH2:3]1 → Cc1ns[n:1][cH:3]1.[OH2:2] (loss of water): broken N1-O2, C3-H4; formed O2-H4; ΔE -208 ± 2 kJ/mol   barrier 150 ± 2 kJ/mol

C[C:1]1=NSN([OH:2])C1 → C[CH:1]1CN([O-:2])[S+]=N1 ([1,4] hydrogen shift): broken O2-H3; formed C1-H3; ΔE +117 ± 9 kJ/mol   barrier 229 ± 2 kJ/mol

CC1=NS[N:1](O)[CH2:2]1 → CC(N=S=[N:1]O)=[CH2:2] (ring opening): broken N1-C2; ΔE +108 ± 2 kJ/mol   barrier 234 ± 2 kJ/mol

CC1=N[S:1][N:2]([OH:3])C1 → C/C(C[N:2]=[O:3])=N/[SH:1] (rearrangement): broken S1-N2, O3-H4; formed S1-H4; ΔE +87 ± 2 kJ/mol   barrier 243 ± 2 kJ/mol

ON1CC([CH3:1])=[N:2]S1 → ON1CC(=[CH2:1])[NH:2]S1 ([1,3] hydrogen shift): broken C1-H3; formed N2-H3; ΔE +58 ± 2 kJ/mol   barrier 319 ± 2 kJ/mol

C[C:1]1=[N:2]SN([OH:3])C1 → C[C:1]12CN(S[NH:2]1)[O:3]2 (rearrangement): broken O3-H4; formed C1-O3, N2-H4; ΔE +108 ± 2 kJ/mol   barrier 330 ± 2 kJ/mol